Isomers, calculated energies in kcal/mol (electronic energies, gas phase; best shapes found)

| isomer | energy |
|---|---|
| CS(=O)(=O)/C=C/CCC=S | 0.0 |
| CS(=O)(=O)/C=C\CCC=S | 1.5 ± 0.7 |
| C=CSC(C=C)S(C)(=O)=O | 2.4 ± 0.7 |
| C=CC(/[S+]=C\C)=S(C)(=O)[O-] | 28.1 ± 0.7 |
| C=CC1SCCOS1(=C)=O | 38.4 ± 0.7 |
| C=CC=S(C)(=O)OCC=S | 51.5 ± 0.7 |
| C=CC1[SH+][CH-]COS1(=C)=O | 95.6 ± 0.7 |

---

| isomer | energy |
|---|---|
| COC(C)CC(C)=C=S | 0.0 |
| COC(C)CC#CSC | 13.6 ± 0.6 |
| C=[S+]/[C-]=C/CC(C)OC | 51.4 ± 0.6 |

---

| isomer | energy |
|---|---|
| C#CC/C=C/CC(Br)C=S | 0.0 |
| C=C=CC/C=C/S/C=C\Br | 1.9 ± 0.7 |
| C#CCC(C=C)S/C=C\Br | 3.4 ± 0.7 |

---

| isomer | energy |
|---|---|
| CC1C(=O)OC(P)=C1SP | 0.0 |
| Cc1c(O)oc(P)c1SP | 9.8 ± 0.7 |
| CC(C(=O)O)C(=C=P)SP | 15.4 ± 0.7 |
| C/C(C=O)=C(\SP)C(=O)P | 20.3 ± 0.7 |
| CC(=C=O)C(SP)C(=O)P | 22.7 ± 0.7 |

---

| isomer | energy |
|---|---|
| C=C(C#CC#CC)C(C)F | 0.0 |
| CC=C=C=C1C=C1C(C)F | 37.9 ± 0.7 |
| CC1=C=C=C=C(C(C)F)C1 | 62.6 ± 0.8 |

---

| isomer | energy |
|---|---|
| O=C1NCCC1S/C=C/c1cccs1 | 0.0 |
| NC(=O)/C=C\CC(C=S)c1cccs1 | 12.4 ± 1.0 |
| C=CC(S/C=C/c1cccs1)C(N)=O | 14.2 ± 1.0 |
| C=CC(S/C=C/c1cccs1)C(=N)O | 27.1 ± 1.0 |
| C=C/C(SC/C=C1/C=CC=[S+]1)=C(\N)[O-] | 49.3 ± 2.2 |
| C=CC1[SH+][CH-]C(c2cccs2)NC1=O | 62.8 ± 1.0 |

---

| isomer | energy |
|---|---|
| C=C[C@H]1SC[C@H](CCO)S1 | 0.0 |
| OCCC(C=S)C/C=C/S | 16.4 ± 0.7 |
| C=CC(S)S/C=C\CCO | 20.0 ± 0.7 |
| C=C[C@H](S)SC[C@@H]1CCO1 | 29.4 ± 0.7 |

---

| isomer | energy |
|---|---|
| C=C/C=C\CCCC(S)C=S | 0.0 |
| S=CC(S)C/C=C\C1CCC1 | 7.2 ± 0.8 |
| S=CC(S)C/C=C/C1CCC1 | 7.3 ± 0.8 |
| C=CC(S/C=C/S)C1CCC1 | 8.7 ± 0.8 |
| C=CC(SCC=S)C1CCC1 | 9.2 ± 0.8 |

---

| isomer | energy |
|---|---|
| C=C1CC(C)CCN1C | 0.0 |
| C=NC(=C)CC(C)CC | 15.4 ± 0.6 |
| C=CC(C)C/C(C)=N/C | 15.4 ± 0.6 |
| C=CCCN(C)C(=C)C | 24.0 ± 0.6 |
| C#CCC(C)CCNC | 36.9 ± 0.6 |

---

| isomer | energy |
|---|---|
| C1=C[C@H]2C(=C[C@H]3C[C@@H]2CS3)S1 | 0.0 |
| C=CCS/C=C\c1cccs1 | 13.6 ± 0.8 |
| C=CCC(C=S)c1cccs1 | 16.7 ± 0.8 |
| C=CCC1C=CS/C1=C\C=S | 26.3 ± 0.8 |
| C=C/C=[S+]\[CH-]/C=C1\CC=CS1 | 55.4 ± 0.8 |